Computed reactions and barriers (gas phase, electronic energies; reactants and products apart; closed-shell steps only; ±0.5 kcal/mol)

reactant: C[N:3](C=[S:4])[O:2]C#[CH:1]
product: C/[N:3]=C/[S:4][CH:1]=C=[O:2]
bonds: broken O2–N3; formed C1–S4
reaction energy: -68.1 kcal/mol
barrier: 14.9 kcal/mol

reactant: S=C[N:3]([O:2]C#[CH:1])[CH3:4]
product: C(=[CH2:1])=[O:2].S=C[N:3]=[CH2:4]
bonds: broken O2–N3, C4–H5; formed C1–H5
reaction energy: -48.0 kcal/mol
barrier: 15.9 kcal/mol

reactant: C[N:3]([O:2]C#[CH:1])[CH:4]=S
product: C(=[CH2:1])=[O:2].C[N:3]=[C:4]=S
bonds: broken O2–N3, C4–H5; formed C1–H5
reaction energy: -69.2 kcal/mol
barrier: 18.6 kcal/mol

reactant: C[N:3](C=S)[O:2]C#[CH:1]
product: C[N:3](C=S)[CH:1]=C=[O:2]
bonds: broken O2–N3; formed C1–N3
reaction energy: -70.4 kcal/mol
barrier: 23.4 kcal/mol

reactant: C#C[O:1][N:2](C)C=[S:3]
product: C#C[O:1][S:3]/C=[N:2]/C
bonds: broken O1–N2; formed O1–S3
reaction energy: -14.7 kcal/mol
barrier: 23.4 kcal/mol

---

reactant: C[C:2](C)=C=C=[O:3].FC1([OH:1])ONO1
product: C[C:2](C)(C#C[OH:3])[O:1]C1(F)ONO1
bonds: broken O1–H4; formed O1–C2, H4–O3
reaction energy: +8.7 kcal/mol
barrier: 50.3 kcal/mol